Calculated relative energies of isomers, kcal/mol (electronic energies, gas phase; best shapes found; machine-learned potential, ±0.6 kcal/mol)

CC1(C)CCNC1=O  0.0
CC1(C)CC1C(=N)O  29.7
CC1(C)CC(N)C1=O  32.7
CC(C)CC1NC1=O  48.0
CC1(C)C[C@H]2N[C@]21O  56.6
CC1(C)C[CH-][NH+]=C1O  63.0

CNC1COC=[N+]1[O-]  0.0
CNC1CO/C1=N/O  3.8
C/N=C/C(N=O)OC  18.8
CN[C@H]1CO[C@@H]1N=O  22.9

C=C(NC)C(C)OC  0.0
C/N=C(/C)CCOC  1.5
C=C(CCOC)NC  2.4

CC1C(=O)CP1Cl  0.0
CC1=C(O)CP1Cl  6.6
CC1C(O)=CP1Cl  8.6